Lowest calculated barriers found (electronic energies, gas phase; products apart, ions in contact; closed-shell steps only)

reaction, reaction energy, barrier (kcal/mol)
CCCC(C)(F)OCO>>C=O.CCCC(C)(O)F  15.9 ± 0.6  48.9 ± 0.6
CCCC(C)(F)OCO>>C=C(F)CCC.OCO  24.4 ± 0.6  74.6 ± 0.6
CCCC(C)(F)OCO>>CC/C=C(\C)F.OCO  23.8 ± 0.6  75.2 ± 0.6
CCCC(C)(F)OCO>>CCCC(C)F.O=CO  -2.0 ± 0.6  97.8 ± 2.1
CCC(=O)[C@]1(C)C[C@H](F)O1>>C=C(C)C(=O)CC.O=CF  1.3 ± 0.7  55.6 ± 0.7
CCC(=O)[C@]1(C)C[C@H](F)O1>>CCC(=O)C1(C)C=CO1.F  26.8 ± 0.7  61.9 ± 0.7
CCC(=O)[C@]1(C)C[C@H](F)O1>>C=CF.CCC(=O)C(C)=O  16.2 ± 0.7  70.7 ± 0.7
CCC(=O)[C@]1(C)C[C@H](F)O1>>CC[C@]1(F)O[C@@]1(C)CC=O  7.0 ± 0.7  72.7 ± 0.7
CCC(=O)[C@]1(C)C[C@H](F)O1>>CCC(=O)C(C)(O)/C=C/F  1.1 ± 0.7  94.6 ± 0.7
CC(C)CCC(O)C=S>>CC(C)CC/C(O)=C\S  -1.9 ± 0.6  62.3 ± 0.6
CC(C)CCC(O)C=S>>CC(C)CCC=C=S.O  15.7 ± 0.6  77.3 ± 0.6
CC(C)CCC(O)C=S>>CC(C)CCC1OC1=S.[H][H]  42.2 ± 0.6  90.0 ± 0.7
CC(C)CCC(O)C=S>>CCC(C)C.O=CC=S  18.6 ± 0.6  94.1 ± 0.6
CC(C)CCC(O)C=S>>C=S.CC(C)CCC=O  20.9 ± 0.6  95.9 ± 0.6
CCC([N+]#N)[N+](=O)[O-]>>CCC1O[N+]1=O.N#N  -3.3 ± 0.6  6.1 ± 0.6
CCC([N+]#N)[N+](=O)[O-]>>CCC(=[N+]=[N-])[N+](=O)O  -0.2 ± 0.6  48.5 ± 0.6